Lowest calculated barriers found (gas phase, no zero-point energy; reactants and products apart; closed-shell steps only; from a machine-learned potential)

From C#CCC(C)(NCl)C(=O)O

| product | barrier (kJ/mol) | reaction energy (kJ/mol) | kind |
|---|---|---|---|
| C#CCC(C)(Cl)NC(=O)O | 226 ± 3 | -154 ± 3 |  |
| C=C=CO/C(O)=C(\C)NCl | 246 ± 3 | +144 ± 3 | [3,3] sigmatropic shift |
| C#CCNC(C)(Cl)C(=O)O | 263 ± 9 | -83 ± 3 |  |
| C=C1CC(C)(NCl)C(=O)O1 | 263 ± 3 | -98 ± 3 |  |

From CC(=S)[SiH2]C(C)N

| product | barrier (kJ/mol) | reaction energy (kJ/mol) | kind |
|---|---|---|---|
| C[C]S[SiH2]C(C)N | 167 ± 2 | +152 ± 2 | [1,2] shift of a group |
| CC(=[SiH2])S.CC=N | 198 ± 2 | +175 ± 2 |  |
| C/C(S)=[SiH]/C(C)N | 229 ± 2 | +86 ± 2 | [1,3] hydrogen shift |
| C=C(S)[SiH2]C(C)N | 249 ± 2 | +8 ± 2 | [1,3] hydrogen shift |
| C=C[SiH2]C(C)=S.N | 285 ± 2 | +60 ± 2 | loss of ammonia |

From C/C(N)=C\C=N.C1=C2CC2NO1

| product | barrier (kJ/mol) | reaction energy (kJ/mol) | kind |
|---|---|---|---|
| C/C(N)=C\[C@@H](N)[C@@H]1ONC2=C1C2 | 181 ± 9 | -21 ± 4 | addition |

From N[SiH2]C#C/C=C\O

| product | barrier (kJ/mol) | reaction energy (kJ/mol) | kind |
|---|---|---|---|
| N[SiH2]C=C=CC=O | 162 ± 2 | 0 ± 2 | [1,5] hydrogen shift |